Calculated barriers for different R in [R]NC(C)=O with methylamine (addition) (gas phase, electronic energies; relative to separate molecules; closed-shell steps only; lowest routes found; from a machine-learned potential, ±0.6 kcal/mol)

R = carboxy: CC(=O)NC(=O)O.CN → CNC(C)(O)NC(=O)O

barrier, reaction energy (kcal/mol)
- carboxy  35.8  -6.1
- methylthio  37.1  -0.1
- vinyl  39.5  2.4
- H  39.6  0.8
- amino  42.0  2.5
- cyclopropyl  42.4  4.3